Hydrogen shift, carried by another molecule, calculated barrier and reaction energy (gas phase, no zero-point energy; reactants and products apart)

barrier, reaction energy in kcal/mol
C/C(O)=C/CN.CNC1=C(C)S1>>CC(=O)CCN.CNC1=C(C)S1  44.9 ± 0.9  -6.8 ± 0.8
C/N=C1/NC1F.C=CCCCS>>C=CCCCS.CNC1=NC1F  41.7 ± 0.8  -11.9 ± 0.8
N=C(O)N=S.NC(N)(O)N=O>>NC(=O)N=S.NC(N)(O)N=O  8.2 ± 2.1  -14.4 ± 2.1
C#CCC(O)Cl.O=c1[nH]ooc1=O>>C#CCC(O)Cl.O=c1oonc1O  37.3 ± 0.9  -12.7 ± 0.9